Ring closure (ring of 4), calculated reaction energy and barrier (gas phase, electronic energies; closed-shell steps only; from a machine-learned potential, ±3 kJ/mol)

reaction energy, barrier in kJ/mol
CC(O)/C=C\[N+](=O)[O-]>>C[C@@H](O)[C@H]1C=[N+]([O-])O1  +69  203
C=C1OCSC(C)(O)C1=C=S>>CC1(O)SCOC2=C1C(=S)C2  -28  88
C=C(C)/C([SiH3])=N/O>>CC1=C([SiH3])N(O)C1  +96  176
C=N/C=C/C(C)C(=O)O>>C[C@@H](C(=O)O)[C@@H]1C=NC1  +25  167
C=C=C1[SiH2]CSC1=S>>C=C1SC2=C1[SiH2]CS2  -7  101
CCN(C)/C(C(=O)F)=C(\C)F>>CCN(C)C1=C(F)OC1(C)F  +134  234